Lowest calculated barriers found (electronic energies, gas phase; reactants and products apart; machine-learned potential, ±2 kJ/mol)

From BC.c1ccccc1

| product | reaction energy (kJ/mol) | barrier (kJ/mol) |
|---|---|---|
| CBC1C=CC=CC1 | 7 | 77 |
| CBc1ccccc1.[H][H] | -13 | 81 |
| Bc1ccccc1.C | -32 | 112 |
| CBC1C=CCC=C1 | 8 | 169 |
| B[C@H]1C=CC=C[C@H]1C | 47 | 187 |
| BCC1C=CCC=C1 | 60 | 245 |